Loss of ethylene, calculated reaction energy and barrier (gas phase, no zero-point energy; products apart; closed-shell steps only; ±0.6 kcal/mol)

(reaction energy, barrier; kcal/mol)
- CCC(P)(P)C=O → C=C.OC=C(P)P: 30, 61
- CCNC(/N=N/C)=C(C)C → C/N=N/C(N)=C(C)C.C=C: 19, 73
- CC[Si](CC)(OC[SiH3])C(N)=O → C=C.CC/[Si](OC[SiH3])=C(/N)O: 80, 91
- C=C(C)C(=C=C=O)OCC → C=C.C=C(C)C(O)=C=C=O: 19, 70
- C=CN(C)/C(F)=C\C=O → C/N=C(\F)C=C=O.C=C: 16, 65
- C#CC(N)(C=O)CC → C#C/C(N)=C/O.C=C: 27, 54